Lowest calculated barriers found (gas phase, electronic energies; reactants and products apart; closed-shell steps only; machine-learned potential)

Start: CC[C@@H](Cl)[C@@H](C)C#CCl

| product | barrier (kcal/mol) | reaction energy (kcal/mol) |
|---|---|---|
| CC/C=C(\C)C#CCl.Cl | 60 ± 1 | 17 ± 1 |
| C/C=C\Cl.CC=C=CCl | 64 ± 2 | 20 ± 1 |
| CC[C@@H](Cl)[C@]1(C)C=C1Cl | 71 ± 1 | 12 ± 1 |

Start: BNC[C@@H](F)[C@@H](C)O

| product | barrier (kcal/mol) | reaction energy (kcal/mol) |
|---|---|---|
| C/C=C\F.C=[NH+][BH2-]O | 62 ± 1 | 28 ± 1 |
| BNC/C=C(\C)O.F | 65 ± 1 | 12 ± 1 |
| BN/C=C/C(C)O.F | 67 ± 1 | 13 ± 1 |
| BNCC(F)C=O.C | 93 ± 1 | 17 ± 1 |

Start: CC(C)=CCCCBr

| product | barrier (kcal/mol) | reaction energy (kcal/mol) |
|---|---|---|
| Br.C=CCC=C(C)C | 59 ± 1 | 23 ± 1 |
| C=CBr.C=CC(C)C | 63 ± 1 | 31 ± 1 |
| C=C.C=CC(C)(C)Br | 66 ± 1 | 27 ± 1 |
| C=CC(=C)C.CCBr | 76 ± 2 | 22 ± 1 |
| C=CC=C(C)C.CBr | 96 ± 2 | 22 ± 1 |

Start: C=CC(C)(N)N.SCC1=CCO1

| product | barrier (kcal/mol) | reaction energy (kcal/mol) |
|---|---|---|
| CC(N)(N)CCC1=C(CS)OC1 | 91 ± 1 | -27 ± 1 |

Start: CCP/C=C/CN

| product | barrier (kcal/mol) | reaction energy (kcal/mol) |
|---|---|---|
| C=C.NCCC=P | 51 ± 1 | 28 ± 1 |
| CCP1CC1CN | 53 ± 2 | -4 ± 1 |
| CC/P=C/CCN | 59 ± 1 | 0 ± 1 |
| CCPCC1CN1 | 74 ± 1 | 10 ± 1 |
| C=CPCC.C=N | 76 ± 2 | 23 ± 1 |
| C.C=P/C=C/CN | 90 ± 2 | 18 ± 1 |
| NCC1CCPC1 | 91 ± 1 | -18 ± 1 |

Start: CC#CC(C)C#CBr

| product | barrier (kcal/mol) | reaction energy (kcal/mol) |
|---|---|---|
| C=C=C1/C(=C/Br)C1C | 49 ± 1 | 4 ± 1 |

Start: COS(=O)(=O)c1cccc(C2CO2)c1

| product | barrier (kcal/mol) | reaction energy (kcal/mol) |
|---|---|---|
| COS(=O)(=O)c1cccc(C(C)=O)c1 | 64 ± 2 | -30 ± 1 |
| O=S1(O)=C2C=C(C3CO3)C=CC2CO1 | 97 ± 1 | 61 ± 1 |

Start: C[C@@H]1O[C@]1(C)N(C)C

| product | barrier (kcal/mol) | reaction energy (kcal/mol) |
|---|---|---|
| CC(=O)C(C)N(C)C | 58 ± 1 | -19 ± 1 |
| C=CC(C)(O)N(C)C | 60 ± 1 | -7 ± 1 |
| CC(C)C(=O)N(C)C | 68 ± 2 | -36 ± 1 |

Start: CC1=C[C@@H]2O[C@H]1[C@@H]2C

| product | barrier (kcal/mol) | reaction energy (kcal/mol) |
|---|---|---|
| CC1=C[C@H](C)[C@H]2O[C@@H]12 | 33 ± 2 | -22 ± 1 |
| C/C=C\C=C(\C)C=O | 42 ± 2 | -31 ± 1 |

Start: C[C@@H]1C[Si@@]1(C)N

| product | barrier (kcal/mol) | reaction energy (kcal/mol) |
|---|---|---|
| C=C[Si](C)(C)N | 58 ± 2 | -21 ± 1 |
| CC(C)[Si](C)=N | 62 ± 1 | 8 ± 1 |
| C=[Si](N)C(C)C | 68 ± 1 | 10 ± 1 |

Start: CCC[Si@@](N)(O)[C@@H](C)O

| product | barrier (kcal/mol) | reaction energy (kcal/mol) |
|---|---|---|
| C=C[Si](N)(O)CCC.O | 66 ± 1 | 10 ± 1 |

Start: C=C(C)C(C)C(=N)CF

| product | barrier (kcal/mol) | reaction energy (kcal/mol) |
|---|---|---|
| CC=C(C)C.N#CCF | 45 ± 1 | 13 ± 1 |
| C#CC.C/C=C(\N)CF | 72 ± 1 | 38 ± 1 |
| CC1C(CF)=NC1(C)C | 84 ± 1 | 6 ± 1 |
| C[C@@H]1C(CF)=NC[C@@H]1C | 89 ± 1 | -12 ± 1 |
| C[C@@H]1CN=C(CF)[C@H]1C | 92 ± 1 | -13 ± 1 |
| C=C(C)CC.N#CCF | 102 ± 1 | 14 ± 1 |
| C=C(C)C(C)C#N.CF | 108 ± 1 | 8 ± 1 |